[R]CC=C=O with methylborane (addition): computed barriers for 5 substituents R (gas phase, electronic energies; relative to separate molecules; lowest routes found; ±2 kJ/mol)

R = ethyl: BC.CCCC=C=O → CBO/C=C/CCC

barrier, reaction energy (kJ/mol)
ethyl: 21, -245
chloro: 23, -246
fluoro: 26, -241
2-thienyl: 26, -246
methylsulfonyl: 29, -244